Loss of acetylene, calculated reaction energy (gas phase, electronic energies; products apart; closed-shell steps only; machine-learned potential, ±0.5 kcal/mol)

reaction energy in kcal/mol
C#CC(O)(CC)CC | C#C.CCC(=O)CC | 11
C#CP(C)C(C)C | C#C.C=PC(C)C | 37
C#CP(C)C(C)C | C#C.CP=C(C)C | 32
C=C[SiH2]C | C#C.C[SiH3] | 45
C#C[SiH2]C | C#C.C=[SiH2] | 62
C=CN(C)C#CCCF | C#C.CN=C=CCCF | 26
C#C[SiH2]CC(C)(C)C | C#C.CC(C)(C)C=[SiH2] | 59
C=CCC[SiH2]c1ccc(C(F)(F)F)cc1 | C#C.CC[SiH2]c1ccc(C(F)(F)F)cc1 | 38